Lowest calculated barriers found (gas phase, no zero-point energy; reactants and products apart; closed-shell steps only; from a machine-learned potential)

Reactant: CC(C)(N)N=S.NC(S)C=S
Product: CC(C)(N)[NH+]([S-])SC(N)C=S
Barrier: 0.60 ± 0.09 eV
Reaction energy: -0.44 ± 0.09 eV

Reactant: CC(C)(N)N=S.NC(S)C=S
Product: CC(C)(N)[NH+]([S-])NC(S)C=S
Barrier: 1.40 ± 0.09 eV
Reaction energy: -0.06 ± 0.09 eV

Reactant: CC(C)(N)N=S.NC(S)C=S
Product: CC(C)(N)NSNC(S)C=S
Barrier: 1.48 ± 0.09 eV
Reaction energy: -1.14 ± 0.09 eV

Reactant: CNC(C)(N)SC
Product: CNC(C)=N.CS
Barrier: 1.19 ± 0.02 eV
Reaction energy: +0.29 ± 0.02 eV

Reactant: CNC(C)(N)SC
Product: C/N=C(/C)N.CS
Barrier: 1.20 ± 0.02 eV
Reaction energy: +0.33 ± 0.02 eV

Reactant: CNC(C)(N)SC
Product: CN.CSC(C)=N
Barrier: 2.35 ± 0.02 eV
Reaction energy: +0.46 ± 0.02 eV

Reactant: CNC(C)(N)SC
Product: C/N=C(/C)SC.N
Barrier: 2.63 ± 0.02 eV
Reaction energy: +0.32 ± 0.02 eV

Reactant: C[C@H]1C(O)=C2C[C@H]1C(=C=O)P2
Product: C[C@H]1C(=O)[C@@H]2C[C@H]1C(=C=O)P2
Barrier: 1.21 ± 0.03 eV
Reaction energy: -2.09 ± 0.03 eV

Reactant: C[C@H]1C(O)=C2C[C@H]1C(=C=O)P2
Product: C[C@H]1C(O)=C2C[C@H]1C(C=O)=P2
Barrier: 2.32 ± 0.03 eV
Reaction energy: +0.05 ± 0.04 eV

Reactant: C[C@H]1C(O)=C2C[C@H]1C(=C=O)P2
Product: C[C@@H]1[C@H]2C[C@@H]3P(C2=C=O)[C@]13O
Barrier: 2.40 ± 0.03 eV
Reaction energy: -1.75 ± 0.03 eV

Reactant: C[C@H]1C(O)=C2C[C@H]1C(=C=O)P2
Product: C[C@H]1C(=O)[C@]23C[C@H]1[C@@]2(C=O)P3
Barrier: 2.45 ± 0.03 eV
Reaction energy: +0.58 ± 0.03 eV

Reactant: C[C@H]1C(O)=C2C[C@H]1C(=C=O)P2
Product: CCC1CC(=C=O)PC1=C=O
Barrier: 3.31 ± 0.03 eV
Reaction energy: -1.33 ± 0.03 eV

Reactant: C[C@H]1C(O)=C2C[C@H]1C(=C=O)P2
Product: C[C@H]1C(O)=C=C[C@H]1C(=P)C=O
Barrier: 3.63 ± 0.03 eV
Reaction energy: +1.28 ± 0.04 eV

Reactant: [O-][N+]([O-])=C1C=NC=[S+]1
Product: C#[N+]/C=C(\[S-])[N+](=O)[O-]
Barrier: 2.47 ± 0.02 eV
Reaction energy: +2.45 ± 0.02 eV

Reactant: [O-][N+]([O-])=C1C=NC=[S+]1
Product: O=NOc1cncs1
Barrier: 2.88 ± 0.02 eV
Reaction energy: +0.02 ± 0.02 eV

Reactant: [O-][N+]([O-])=C1C=NC=[S+]1
Product: O=c1cnc[s+]n1[O-]
Barrier: 4.14 ± 0.03 eV
Reaction energy: +0.49 ± 0.02 eV

Reactant: CC#CC1(O)CCS1
Product: CC#CC(=O)CCS
Barrier: 1.48 ± 0.02 eV
Reaction energy: -0.47 ± 0.02 eV

Reactant: CC#CC1(O)CCS1
Product: CC1=C=C(O)CCS1
Barrier: 1.78 ± 0.09 eV
Reaction energy: -0.20 ± 0.02 eV

Reactant: CC#CC1(O)CCS1
Product: C=C=C=C(O)CCS
Barrier: 2.25 ± 0.02 eV
Reaction energy: +0.38 ± 0.02 eV

Reactant: CC#CC1(O)CCS1
Product: CC=C=C(O)CC=S
Barrier: 2.63 ± 0.03 eV
Reaction energy: +0.11 ± 0.02 eV

Reactant: CC#CC1(O)CCS1
Product: C=C.CC#CC(O)=S
Barrier: 2.85 ± 0.02 eV
Reaction energy: +0.58 ± 0.02 eV

Reactant: CC#CC1(O)CCS1
Product: C=C=C=C1CCS1.O
Barrier: 3.12 ± 0.02 eV
Reaction energy: +0.89 ± 0.02 eV

Reactant: C=C1OC(F)=NC1(C)Cl
Product: C=C1OC(F)(Cl)N=C1C
Barrier: 1.56 ± 0.03 eV
Reaction energy: -0.19 ± 0.03 eV

Reactant: C=C1OC(F)=NC1(C)Cl
Product: Cc1nc(F)oc1CCl
Barrier: 1.59 ± 0.03 eV
Reaction energy: -0.42 ± 0.03 eV

Reactant: C=C1OC(F)=NC1(C)Cl
Product: C=c1nc(F)oc1=C.Cl
Barrier: 1.79 ± 0.03 eV
Reaction energy: +0.62 ± 0.03 eV

Reactant: C=C1OC(F)=NC1(C)Cl
Product: C=C(C)/C(Cl)=N\C(=O)F
Barrier: 3.25 ± 0.03 eV
Reaction energy: -0.22 ± 0.03 eV

Reactant: C=C1OC(F)=NC1(C)Cl
Product: C=C(Cl)C(=C)OC(=N)F
Barrier: 3.52 ± 0.03 eV
Reaction energy: +0.67 ± 0.03 eV

Reactant: C=C1OC(F)=NC1(C)Cl
Product: C[C@]12C[C@@]1(Cl)N=C(F)O2
Barrier: 3.58 ± 0.03 eV
Reaction energy: +0.49 ± 0.03 eV

Reactant: C=C1OC(F)=NC1(C)Cl
Product: CC1(Cl)N=C(F)CC1=O
Barrier: 4.19 ± 0.03 eV
Reaction energy: -0.53 ± 0.03 eV